[R]NC(=S)NCCl ([1,3] hydrogen shift): calculated barriers against R (gas phase, electronic energies; lowest routes found; machine-learned potential, ±3 kJ/mol)

R = difluoromethyl: FC(F)NC(=S)NCCl → FC(F)/N=C(/S)NCCl

barrier relative to R = H, reaction energy (kJ/mol)
R = methylsulfinyl, -25, 22
R = 4-pyridyl, -9, 46
R = dimethylphosphino, -6, 63
R = propynyl, -3, 51
R = formyl, -2, 68
R = H, 0, 43
R = difluoromethyl, 1, 53
R = cyclopropyl, 6, 71
(R = H: 156 kJ/mol)